Lowest calculated barriers found (electronic energies, gas phase; products apart, ions in contact)

{
  "reactant": "C=CC(=C=N)CC(C)(F)C=O",
  "reactions_kcal_mol": [
    {
      "product": "C/C=C(\\C#N)CC(C)(F)C=O",
      "barrier": 40.4,
      "reaction_energy": -26.9,
      "error": 0.8,
      "type": "[1,5] hydrogen shift"
    },
    {
      "product": "C[C@@]1(F)CC2=CCO[C@@H]1C2=N",
      "barrier": 44.1,
      "reaction_energy": 12.3,
      "error": 0.8
    },
    {
      "product": "C[C@@]1(F)CC2=CC[C@@H]1OC2=N",
      "barrier": 46.3,
      "reaction_energy": 20.6,
      "error": 0.8
    },
    {
      "product": "C=C[C@@]1(C#N)C[C@](C)(F)CO1",
      "barrier": 53.8,
      "reaction_energy": -20.4,
      "error": 0.8
    },
    {
      "product": "C/C=C1/CC(C)(F)C(=O)C1=N",
      "barrier": 61.6,
      "reaction_energy": -28.3,
      "error": 0.8
    },
    {
      "product": "C=C[C@@]1(C[C@](C)(F)C=O)C=N1",
      "barrier": 65.1,
      "reaction_energy": 18.9,
      "error": 0.8
    },
    {
      "product": "C=CC1=C[C@@](C)(F)[C@@H](O)C1=N",
      "barrier": 77.1,
      "reaction_energy": -23.3,
      "error": 2.2
    }
  ]
}

{
  "reactant": "C/C(O)=C\\CNCl",
  "reactions_kcal_mol": [
    {
      "product": "CC(=[OH+])C1CN1.[Cl-]",
      "barrier": 40.2,
      "reaction_energy": 23.9,
      "error": 0.5,
      "type": "loss of chloride"
    },
    {
      "product": "C[C@@]1(O)[C@H]2CN21.Cl",
      "barrier": 43.1,
      "reaction_energy": 17.3,
      "error": 0.5,
      "type": "loss of hydrogen chloride"
    },
    {
      "product": "C/C(O)=C\\C(N)Cl",
      "barrier": 51.9,
      "reaction_energy": -27.7,
      "error": 0.5
    },
    {
      "product": "CC(=O)CCNCl",
      "barrier": 57.0,
      "reaction_energy": -10.5,
      "error": 0.5,
      "type": "[1,3] hydrogen shift"
    },
    {
      "product": "C/C(O)=C\\C=N.Cl",
      "barrier": 57.6,
      "reaction_energy": -17.2,
      "error": 2.1,
      "type": "loss of hydrogen chloride"
    },
    {
      "product": "C=CC(C)=O.NCl",
      "barrier": 63.7,
      "reaction_energy": 8.9,
      "error": 0.5
    }
  ]
}

{
  "reactant": "N#CCC1C[O+]1[B-](F)(F)F",
  "reactions_kcal_mol": [
    {
      "product": "N#CCC(F)COB(F)F",
      "barrier": 38.3,
      "reaction_energy": -11.9,
      "error": 0.7
    },
    {
      "product": "N#CCC(CF)OB(F)F",
      "barrier": 39.4,
      "reaction_energy": -10.5,
      "error": 0.7
    },
    {
      "product": "C=C=NCC=O.FB(F)F",
      "barrier": 48.4,
      "reaction_energy": 21.4,
      "error": 0.7
    },
    {
      "product": "N#C/C=C\\C[OH+][B-](F)(F)F",
      "barrier": 52.3,
      "reaction_energy": -11.3,
      "error": 0.7
    },
    {
      "product": "F.N#CC[C@@H]1O[C@@H]1B(F)F",
      "barrier": 76.0,
      "reaction_energy": 44.4,
      "error": 0.7,
      "type": "loss of hydrogen fluoride"
    },
    {
      "product": "N=C1C[C@@H]2[C@H]1[O+]2[B-](F)(F)F",
      "barrier": 93.8,
      "reaction_energy": 26.2,
      "error": 0.7
    }
  ]
}